Reactions found by calculation (gas phase, no zero-point energy; products apart; closed-shell steps only; from a machine-learned potential)

C1=C[N:4]2C[CH:3]2[CH2:2][CH:1]=1 → C(/C=[N:4]\C[CH:3]=[CH2:2])#[CH:1] (rearrangement): broken C1-C2, C3-N4; barrier 19 ± 1 kcal/mol, energy change -18 ± 1 kcal/mol

C1=[CH:1]CC2[CH2:2][N:3]2[CH:4]=1 → C([CH2:1]CC1[CH:2]=[N:3]1)#[CH:4] (rearrangement): broken C2-H5, N3-C4; formed C1-H5; barrier 41 ± 1 kcal/mol, energy change -3 ± 1 kcal/mol

C1=C[CH2:1][CH:2]2C[N:3]2[CH:4]=1 → C(C=[CH2:1])#[CH:4].C1[CH:2]=[N:3]1 (retro-[4+2] cycloaddition): broken C1-C2, N3-C4; barrier 45 ± 1 kcal/mol, energy change 23 ± 1 kcal/mol

C1=[C:1]=C[N:4]2[CH:2](C1)[CH2:3]2 → C1=[CH:1]C=[N:4][CH:3]=[CH:2]C1 (rearrangement): broken C2-N4, C3-H5; formed C1-H5; barrier 54 ± 2 kcal/mol, energy change -57 ± 1 kcal/mol

CO[NH:1]CC(C)[C:2](C)=[O:3] → CO[N:1]1C[C@H](C)[C@:2]1(C)[OH:3] (rearrangement): broken N1-H4; formed N1-C2, O3-H4; barrier 51 ± 1 kcal/mol, energy change 9 ± 1 kcal/mol

CC(=O)C(C)[CH2:3][NH:2][O:1]C → CC(=O)C(C)[CH:3]=[NH:2].C[OH:1] (loss of methanol): broken O1-N2, C3-H4; formed O1-H4; barrier 61 ± 1 kcal/mol, energy change -20 ± 1 kcal/mol

CO[NH:1][CH2:2][CH:3](C)C(C)=O → CC(=O)[C:3](C)=[CH2:2].CO[NH2:1] (fragmentation): broken N1-C2, C3-H4; formed N1-H4; barrier 64 ± 1 kcal/mol, energy change 18 ± 1 kcal/mol

CONCC(C)C([CH3:1])=[O:2] → CONCC(C)C(=[CH2:1])[OH:2] ([1,3] hydrogen shift): broken C1-H3; formed O2-H3; barrier 72 ± 1 kcal/mol, energy change 12 ± 1 kcal/mol

CC1=C(C(C)Cl)[CH2:1][CH2:2]1 → CC(C(C(C)Cl)=[CH2:1])=[CH2:2] (ring opening): broken C1-C2; barrier 38 ± 1 kcal/mol, energy change -4 ± 1 kcal/mol

C[CH:2](C1=C([CH3:1])CC1)[Cl:3] → C/[CH:2]=C1/CCC1=[CH2:1].[ClH:3] (loss of hydrogen chloride): broken C1-H4, C2-Cl3; formed Cl3-H4; barrier 45 ± 1 kcal/mol, energy change 20 ± 1 kcal/mol

CC1=C([CH:1]([CH3:2])[Cl:3])CC1 → CC1=C([CH:1]=[CH2:2])CC1.[ClH:3] (loss of hydrogen chloride): broken C1-Cl3, C2-H4; formed Cl3-H4; barrier 48 ± 1 kcal/mol, energy change 17 ± 1 kcal/mol

F[C:3]1([NH:2][F:1])C[S:4]1 → F[C:3]1([F:1])C[S:4][NH:2]1 (rearrangement): broken F1-N2, C3-S4; formed F1-C3, N2-S4; barrier 35 ± 1 kcal/mol, energy change -44 ± 1 kcal/mol

F[NH:1][C:2]1(F)C[S:3]1 → F/[N:1]=[C:2](\F)C[SH:3] (rearrangement): broken N1-H4, C2-S3; formed S3-H4; barrier 37 ± 1 kcal/mol, energy change -10 ± 1 kcal/mol

F[C:3]1([NH:2][F:1])S[CH2:4]1 → F[C:3](S[CH:4])=[NH:2].[FH:1] (loss of hydrogen fluoride): broken F1-N2, C3-C4, C4-H5; formed F1-H5; barrier 50 ± 1 kcal/mol, energy change 10 ± 1 kcal/mol

F[NH:1][C:2]1([F:3])CS1 → F/[N:1]=[C:2]1/CS1.[FH:3] (loss of hydrogen fluoride): broken N1-H4, C2-F3; formed F3-H4; barrier 50 ± 1 kcal/mol, energy change 10 ± 1 kcal/mol

F[C:3]1([NH:2][F:1])S[CH2:4]1 → F[C:3]1=[N:2][CH2:4]S1.[FH:1] (loss of hydrogen fluoride): broken F1-N2, N2-H5, C3-C4; formed F1-H5, N2-C4; barrier 54 ± 1 kcal/mol, energy change -38 ± 1 kcal/mol

F[NH:1][C:2]1([F:3])CS1 → F/[N:1]=[C:2]1\CS1.[FH:3] (loss of hydrogen fluoride): broken N1-H4, C2-F3; formed F3-H4; barrier 55 ± 1 kcal/mol, energy change 12 ± 1 kcal/mol